Loss of propene, calculated reaction energy and barrier (gas phase, electronic energies; products apart; closed-shell steps only)

reaction energy, barrier in kJ/mol
C=CCOC[C@H]1[C@@H](Cl)N1C → C=CC.CN1[C@@H](C=O)[C@H]1Cl: 11 ± 3, 211 ± 3
C=C=C(C)OCCC → C=CC.C=CC(C)=O: -38 ± 1, 199 ± 1
CC(C)C(C)(P)CO → C=CC.CC(P)CO: 96 ± 2, 439 ± 2
CC(C)N=C=C=NCCl → C=CC.N#C/C=N/CCl: -76 ± 3, 114 ± 3
C=CC[C@]1(N)CC[C@@H](C)O1 → C=CC.CC1CCC(=N)O1: 40 ± 3, 346 ± 9
CC(C)NC(C)(Cl)C#N → C=CC.CC(N)(Cl)C#N: 86 ± 3, 338 ± 3
CC(C)C(Br)=C=O → C=CC.OC#CBr: 254 ± 2, 311 ± 2
CC(C)C(=O)C(C)C=O → C=CC.CC(C=O)C=O: 131 ± 2, 347 ± 2
C=NC(CCC)C(C)C → C=CC.CCC/C=N/C: 95 ± 3, 241 ± 3